Lowest calculated barriers found (electronic energies, gas phase; relative to separate molecules; products apart, ions in contact; closed-shell steps only)

reactant: CC=C=N/C(=N\C)SC
product: C=N/C(=N\C=C/C)SC
barrier: 113 ± 3 kJ/mol
reaction energy: -34 ± 3 kJ/mol

reactant: CC=C=N/C(=N\C)SC
product: C=N/C(=N\C=C\C)SC
barrier: 114 ± 3 kJ/mol
reaction energy: -34 ± 3 kJ/mol

reactant: CC=C=N/C(=N\C)SC
product: C=N/C(=N\[C]CC)SC
barrier: 267 ± 3 kJ/mol
reaction energy: +104 ± 3 kJ/mol

reactant: CC=C=N/C(=N\C)SC
product: C/C=C1\CNC(SC)=N1
barrier: 328 ± 3 kJ/mol
reaction energy: -130 ± 3 kJ/mol

reactant: CC=C=N/C(=N\C)SC
product: CC#CN/C(=N\C)SC
barrier: 339 ± 3 kJ/mol
reaction energy: +37 ± 3 kJ/mol

reactant: COCc1nocc1C
product: COCN=C=C(C)C=O
barrier: 242 ± 3 kJ/mol
reaction energy: +9 ± 3 kJ/mol

reactant: COCc1nocc1C
product: COC1N/C1=C(/C)C=O
barrier: 287 ± 3 kJ/mol
reaction energy: +70 ± 3 kJ/mol

reactant: COCc1nocc1C
product: CC1=C2COCN2OC1
barrier: 362 ± 3 kJ/mol
reaction energy: +105 ± 3 kJ/mol

reactant: COCc1nocc1C
product: COCC(=N)C(C)=C=O
barrier: 387 ± 3 kJ/mol
reaction energy: -33 ± 3 kJ/mol

reactant: C=C(CNC)C(=O)N=N
product: C=C([C]O)CNC.N#N
barrier: 109 ± 3 kJ/mol
reaction energy: -4 ± 3 kJ/mol

reactant: C=C(CNC)C(=O)N=N
product: C=C(C)C(=O)N=N.C=N
barrier: 194 ± 3 kJ/mol
reaction energy: +69 ± 3 kJ/mol

reactant: C=C(CNC)C(=O)N=N
product: C=C1CN(C)C1(O)N=N
barrier: 218 ± 3 kJ/mol
reaction energy: +62 ± 3 kJ/mol

reactant: C=C(CNC)C(=O)N=N
product: C=CC(=O)N=N.C=NC
barrier: 330 ± 9 kJ/mol
reaction energy: +93 ± 3 kJ/mol

reactant: C=C(O)C(C)N.N#CC=C=CN
product: CC(N)C(=O)C/C(=C\N)CC#N
barrier: 94 ± 4 kJ/mol
reaction energy: -213 ± 4 kJ/mol

reactant: C=C(O)C(C)N.N#CC=C=CN
product: C[C@H](N)[C@@](C)(O)/C(C=N)=C\C#N
barrier: 137 ± 4 kJ/mol
reaction energy: -166 ± 4 kJ/mol

reactant: C=CC(Cl)O/C(N)=C\CC
product: CCC(C/C=C/Cl)C(N)=O
barrier: 100 ± 3 kJ/mol
reaction energy: -133 ± 3 kJ/mol

reactant: C=CC(Cl)O/C(N)=C\CC
product: CCC(C/C=C\Cl)C(N)=O
barrier: 124 ± 3 kJ/mol
reaction energy: -141 ± 3 kJ/mol

reactant: C=CC(Cl)O/C(N)=C\CC
product: C=C[C@H](Cl)[C@@H](CC)C(N)=O
barrier: 173 ± 9 kJ/mol
reaction energy: -141 ± 3 kJ/mol

reactant: C=CC(Cl)O/C(N)=C\CC
product: C=CC(O)Cl.CCC=C=N
barrier: 247 ± 3 kJ/mol
reaction energy: +98 ± 3 kJ/mol

reactant: C=CC(Cl)O/C(N)=C\CC
product: C=CC(Cl)OC(=N)CCC
barrier: 260 ± 3 kJ/mol
reaction energy: -50 ± 3 kJ/mol

reactant: CN/C(N)=C(\N)C(C)(S)Cl
product: C/[NH+]=C(N)/C(N)=C(\C)S.[Cl-]
barrier: 25 ± 3 kJ/mol
reaction energy: -54 ± 3 kJ/mol

reactant: CN/C(N)=C(\N)C(C)(S)Cl
product: C/[NH+]=C(N)\C(N)=C(\C)S.[Cl-]
barrier: 69 ± 3 kJ/mol
reaction energy: -70 ± 3 kJ/mol

reactant: CN/C(N)=C(\N)C(C)(S)Cl
product: CNC(=[NH2+])[C@H](N)[C@@](C)([S-])Cl
barrier: 149 ± 3 kJ/mol
reaction energy: -22 ± 3 kJ/mol

reactant: CN/C(N)=C(\N)C(C)(S)Cl
product: CN[C@H](N)[C@]1(N)S[C@]1(C)Cl
barrier: 154 ± 3 kJ/mol
reaction energy: +1 ± 3 kJ/mol